Calculated barriers (electronic energies, gas phase; relative to separate molecules; closed-shell steps only; from a machine-learned potential, ±0.8 kcal/mol)

Start: CC(=O)OO.Nc1ccccc1

| product | barrier (kcal/mol) |
|---|---|
| C[C@@](O)(OO)[C@@H]1C=CC=CC1=N | 40.8 |
| C[C@@]1(OO)O[C@H]2C=C[C@@H]1C(N)=C2 | 50.3 |
| CC(=O)OOC1C=CC(N)=CC1 | 60.9 |
| C=C(OO)OC1C=CC=C(N)C1 | 63.4 |

---

Start: CC(=O)OO.FB(F)F

| product | barrier (kcal/mol) |
|---|---|
| CC(=O)OOB(F)F.F | 23.4 |

---

Start: FB(F)F.O=C(CCF)OO

| product | barrier (kcal/mol) |
|---|---|
| F.O=C(CCF)OOB(F)F | 24.4 |

---

Start: C1=CCC=C1.O=C(CC(F)F)OO

| product | barrier (kcal/mol) |
|---|---|
| C1=C[C@@H]2O[C@@H]2C1.O=C(O)CC(F)F | 14.2 |
| O=C(OO)[C@@H](C(F)F)[C@@H]1C=CCC1 | 43.9 |
| O=C(CC(F)(F)C1C=CCC1)OO | 59.4 |

---

Start: CNC.Nc1ccc(CC(=O)OO)cc1

| product | barrier (kcal/mol) |
|---|---|
| C[NH+](C)[O-].Nc1ccc(CC(=O)O)cc1 | 10.7 |

---

Start: CNC.O=C(CC1CC1)OO

| product | barrier (kcal/mol) |
|---|---|
| C[NH+](C)[O-].O=C(O)CC1CC1 | 11.6 |